Substituent effects on [R]C=COCC=C, computed (gas phase, electronic energies; closed-shell steps only; lowest routes found; machine-learned potential, ±0.5 kcal/mol)

R = chloromethyl: C=CCO/C=C/CCl → CC1COC=C1CCl

| R | barrier (kcal/mol) | reaction energy (kcal/mol) |
|---|---|---|
| mercapto | 85.9 | -23.2 |
| silyl | 86.1 | -20.9 |
| dihydroxyboryl | 90.0 | -20.7 |
| chloromethyl | 90.4 | -21.3 |
| fluoro | 92.9 | -20.4 |